Computed reactions, easiest found (electronic energies, gas phase; reactants and products apart; closed-shell steps only)

CC#CN(C)O
1. CN=C=C(C)O; barrier 199 ± 9 kJ/mol   energy change -177 ± 2 kJ/mol  ([1,3] shift of a group)
2. CC=C=[N+](C)[O-]; barrier 221 ± 2 kJ/mol   energy change 10 ± 2 kJ/mol  ([1,4] hydrogen shift)
3. C=C=C=NC.O; barrier 267 ± 2 kJ/mol   energy change -81 ± 2 kJ/mol  (loss of water)

CB(N)N1CC(F)(Cl)O1
1. C=NB(C)N.O=C(F)Cl; barrier 185 ± 9 kJ/mol   energy change -124 ± 3 kJ/mol  (retro-[2+2] cycloaddition)
2. CB(N)N1C=C(F)O1.Cl; barrier 229 ± 3 kJ/mol   energy change 131 ± 3 kJ/mol  (loss of hydrogen chloride)
3. CB(N)N1C=C(Cl)O1.F; barrier 259 ± 3 kJ/mol   energy change 101 ± 3 kJ/mol  (loss of hydrogen fluoride)
4. CB(N)N(O)/C=C(/F)Cl; barrier 404 ± 3 kJ/mol   energy change 7 ± 3 kJ/mol

CC1(C)CCC(O)CC1
1. CC1(C)CC=CCC1.O; barrier 314 ± 2 kJ/mol   energy change 53 ± 2 kJ/mol  (loss of water)
2. CCC(C)(C)CCC=O; barrier 373 ± 2 kJ/mol   energy change 55 ± 2 kJ/mol
3. CCC(O)CC=C(C)C; barrier 391 ± 8 kJ/mol   energy change 74 ± 2 kJ/mol

BC=C=CC=C.OCSC1CO1
1. B/C=C/C=C\C[C@@H]1O[C@@H]1SCO; barrier 212 ± 9 kJ/mol   energy change -154 ± 4 kJ/mol  (addition)
2. B/C=C(\CC=C)OCSC1CO1; barrier 220 ± 4 kJ/mol   energy change -112 ± 4 kJ/mol  (addition)
3. B/C=C\[C@@H](C=C)OCS[C@@H]1CO1; barrier 232 ± 4 kJ/mol   energy change -61 ± 4 kJ/mol  (addition)
4. BC=C=CCCOCSC1CO1; barrier 242 ± 4 kJ/mol   energy change -44 ± 4 kJ/mol  (addition)

CC1(C)C(=O)N1C(Cl)=C=S
1. CC(C)=C1N=C(Cl)C(=S)O1; barrier 46 ± 3 kJ/mol   energy change -214 ± 3 kJ/mol  ([3,3] sigmatropic shift)
2. C=C(C)C(=O)/N=C(/Cl)C=S; barrier 93 ± 3 kJ/mol   energy change -135 ± 3 kJ/mol
3. CC1(C)C(=O)N=C(Cl)C1=S; barrier 124 ± 3 kJ/mol   energy change -237 ± 3 kJ/mol  ([1,3] shift of a group)
4. CC(C)(N=C=O)SC#CCl; barrier 168 ± 3 kJ/mol   energy change -97 ± 3 kJ/mol

CNC1(C)N=CCN1
1. C=N.CC1=NCCN1; barrier 179 ± 2 kJ/mol   energy change 52 ± 2 kJ/mol
2. CC1=NCC=N1.CN; barrier 213 ± 2 kJ/mol   energy change 33 ± 2 kJ/mol  (loss of methylamine)
3. C/N=C(C)/N=C\CN; barrier 232 ± 2 kJ/mol   energy change 45 ± 2 kJ/mol
4. CN/C(C)=N/CC=N; barrier 239 ± 2 kJ/mol   energy change 11 ± 2 kJ/mol
5. C/N=C(\C)NCC=N; barrier 241 ± 2 kJ/mol   energy change 10 ± 2 kJ/mol
6. C/N=C(C)\N=C/CN; barrier 248 ± 2 kJ/mol   energy change 44 ± 2 kJ/mol
7. C.CNc1ncc[nH]1; barrier 292 ± 2 kJ/mol   energy change -31 ± 2 kJ/mol  (loss of methane)

C/C=C(N)/C(O)=N/C
1. CCC(=[NH2+])/C([O-])=N/C; barrier 144 ± 2 kJ/mol   energy change 43 ± 2 kJ/mol  ([1,4] hydrogen shift)
2. C/C=C1\NC1(O)NC; barrier 225 ± 2 kJ/mol   energy change 159 ± 2 kJ/mol
3. C/C=C(\[NH-])C#[N+]C.O; barrier 266 ± 2 kJ/mol   energy change 300 ± 2 kJ/mol  (loss of water)

C=C1CCC1(C)CO
1. C=O.CC1=C(C)CC1; barrier 188 ± 1 kJ/mol   energy change 82 ± 1 kJ/mol  (loss of formaldehyde)
2. C=C1CCCC1(C)O; barrier 364 ± 1 kJ/mol   energy change -94 ± 1 kJ/mol
3. C=C1CCC(C)(O)C1; barrier 366 ± 2 kJ/mol   energy change -96 ± 1 kJ/mol
4. C[C@@]12CC[C@H]1COC2; barrier 366 ± 1 kJ/mol   energy change 73 ± 1 kJ/mol
5. C=C1CCC1C.C=O; barrier 384 ± 1 kJ/mol   energy change 93 ± 1 kJ/mol  (loss of formaldehyde)

CCC1=NCC=C1
1. CCC1=CCC=N1; barrier 124 ± 2 kJ/mol   energy change 10 ± 2 kJ/mol  ([1,5] hydrogen shift)
2. CCc1ccc[nH]1; barrier 152 ± 2 kJ/mol   energy change -49 ± 2 kJ/mol  ([1,5] hydrogen shift)
3. C=CCN=C=CC; barrier 466 ± 2 kJ/mol   energy change 153 ± 2 kJ/mol

CS[C@@H]1CON[C@]1(C)F
1. CSC1CON=C1C.F; barrier 171 ± 3 kJ/mol   energy change 3 ± 3 kJ/mol  (loss of hydrogen fluoride)
2. C=C(F)C(CON)SC; barrier 315 ± 3 kJ/mol   energy change 86 ± 3 kJ/mol
3. C=C(SC)C(C)(F)NO; barrier 317 ± 3 kJ/mol   energy change 28 ± 3 kJ/mol

C[C@@]1(N)C[C@@H]1CF
1. CC(=N)CCCF; barrier 238 ± 9 kJ/mol   energy change -59 ± 2 kJ/mol
2. CC(=N)C(C)CF; barrier 247 ± 2 kJ/mol   energy change -60 ± 2 kJ/mol

C=CC(S)C=C.CPCCF
1. C=C[C@@H](S)[C@H](C)P(C)CCF; barrier 187 ± 3 kJ/mol   energy change -111 ± 3 kJ/mol  (addition)
2. C=C[C@@H](S)[C@@H](C)[C@@H](CF)PC; barrier 348 ± 3 kJ/mol   energy change -94 ± 3 kJ/mol  (addition)
3. C=C[C@@H](S)[C@H](C)[C@@H](F)CPC; barrier 384 ± 3 kJ/mol   energy change -113 ± 3 kJ/mol  (addition)